Computed barriers for different R in [R]C=C=O with ammonia (addition) (gas phase, electronic energies; relative to separate molecules; lowest routes found; from a machine-learned potential)

R = amino: N.NC=C=O → NCC(N)=O

R,barrier / kJ/mol,reaction energy / kJ/mol
2-oxopropyl,157 ± 2,-168 ± 2
dimethylphosphino,165 ± 2,-138 ± 2
ethyl,158 ± 2,-161 ± 2
propynyl,153 ± 2,-158 ± 2
isopropenyl,163 ± 2,-146 ± 2
trifluoromethyl,148 ± 2,-164 ± 2
carboxymethyl,154 ± 2,-169 ± 2
propargyl,153 ± 2,-167 ± 2
amino,140 ± 2,-184 ± 1
tert-butyl,160 ± 2,-155 ± 2
methyl,158 ± 2,-160 ± 1
cyanomethyl,144 ± 2,-173 ± 2
methoxy,118 ± 2,-210 ± 2
4-fluorophenyl,153 ± 3,-151 ± 3